Calculated reaction path (gas phase, no zero-point energy; from a machine-learned potential, ±0.8 kcal/mol)

NCC(CC(=O)O)c1ccco1 → OC1(O)CC(c2ccco2)CN1

Reactant (Å):
C -1.25 -0.54 -0.35
C 0.16 0.06 -0.37
C 1.22 -1.01 -0.17
N 1.00 -2.12 -1.08
C -1.62 -1.17 -1.66
O -1.20 -0.85 -2.74
O -2.55 -2.13 -1.51
C 0.30 1.13 0.66
C 1.06 1.26 1.78
C 0.74 2.54 2.34
C -0.19 3.08 1.52
O -0.47 2.24 0.49
H -1.36 -1.27 0.45
H -1.99 0.25 -0.18
H 0.30 0.52 -1.35
H 2.21 -0.55 -0.26
H 1.14 -1.40 0.85
H 1.69 -2.85 -0.93
H 1.09 -1.82 -2.05
H -2.75 -2.45 -2.40
H 1.77 0.55 2.16
H 1.15 2.99 3.23
H -0.73 4.01 1.52

Transition state (Å), 40.4 kcal/mol above it:
C -1.22 -0.36 -0.52
C 0.16 0.29 -0.40
C 1.10 -0.91 -0.30
N 0.53 -1.88 -1.25
C -0.99 -1.50 -1.51
O -0.82 -1.18 -2.80
O -1.84 -2.57 -1.28
C 0.31 1.23 0.73
C 1.08 1.23 1.86
C 0.75 2.44 2.56
C -0.19 3.06 1.82
O -0.47 2.34 0.70
H -1.53 -0.76 0.44
H -1.98 0.31 -0.90
H 0.36 0.82 -1.34
H 2.13 -0.68 -0.55
H 1.06 -1.33 0.71
H 0.66 -2.85 -0.99
H 0.40 -1.57 -2.42
H -2.02 -2.92 -2.16
H 1.79 0.48 2.15
H 1.16 2.78 3.50
H -0.73 3.98 1.93

Product (Å), at 7.9 kcal/mol:
C -1.10 -0.37 -0.60
C 0.26 0.28 -0.37
C 1.16 -0.95 -0.21
N 0.62 -1.90 -1.18
C -0.75 -1.54 -1.50
O -0.85 -1.11 -2.84
O -1.54 -2.69 -1.32
C 0.33 1.22 0.78
C 1.00 1.21 1.96
C 0.64 2.42 2.63
C -0.22 3.07 1.81
O -0.42 2.35 0.67
H -1.49 -0.76 0.34
H -1.84 0.29 -1.05
H 0.55 0.81 -1.28
H 2.21 -0.73 -0.41
H 1.07 -1.32 0.82
H 0.64 -2.85 -0.85
H -0.16 -1.58 -3.31
H -2.28 -2.60 -1.93
H 1.67 0.45 2.31
H 0.97 2.77 3.60
H -0.76 4.00 1.88

Bond lengths, start to saddle to product (Å; atoms in order): N4–H19 1.01, 1.22, 2.30; N4–C5 2.85, 1.59, 1.45; O6–H19 2.58, 1.34, 0.96